Calculated reaction energies (electronic energies, gas phase; relative to separate molecules)

O=C1C=C(c2ccncc2)C(=O)N1.O=[O+][O-]
  O=C1C=C([C@@]23C=CN=C[C@@H]2OOO3)C(=O)N1   ΔE -16.2 ± 1.2 kcal/mol
  O=C1C=C(c2ccncc2OOO)C(=O)N1   ΔE -43.7 ± 1.1 kcal/mol

* * *

C=C(N)/C([SiH3])=C\C
  C=C/C([SiH3])=C(\C)N   ΔE -0.3 ± 0.5 kcal/mol
  CC1CC(N)=C1[SiH3]   ΔE 3.0 ± 0.5 kcal/mol
  C/C=C(/[SiH3])C(C)=N   ΔE -3.0 ± 0.5 kcal/mol
  CCC1([SiH3])CC1=N   ΔE 18.6 ± 0.5 kcal/mol

* * *

CN=C=C1CC1N
  CNC#CCC=N   ΔE -7.9 ± 0.5 kcal/mol
  CN=C=CCC=N   ΔE -21.2 ± 0.5 kcal/mol
  C=NC#CC(C)N   ΔE -7.6 ± 0.5 kcal/mol

* * *

C=CO.Nc1ccc(C2=CC(=O)NC2=O)cc1
  Nc1ccc(C2(CC=O)CC(=O)NC2=O)cc1   ΔE -28.1 ± 1.2 kcal/mol

* * *

F.O=C1C=C(Br)C(=O)N1
  O=C1C=C(Br)C(O)(F)N1   ΔE 1.1 ± 0.6 kcal/mol
  O=C1NC(=O)[C@@H](Br)[C@@H]1F   ΔE -7.1 ± 0.6 kcal/mol

* * *

C=CC=C.O=C1C=C(F)C(=O)N1
  O=C1NC(=O)[C@@]2(F)CC=CC[C@@H]12   ΔE -46.8 ± 0.8 kcal/mol
  C=CC(C)OC1=NC(=O)C=C1F   ΔE 4.2 ± 0.8 kcal/mol
  C=CCCOC1=NC(=O)C(F)=C1   ΔE 6.5 ± 0.8 kcal/mol
  C=C=CCC1(O)NC(=O)C=C1F   ΔE 6.6 ± 0.8 kcal/mol
  C=C[C@@H]1C[C@@]2(F)C=C(NC2=O)O1   ΔE 49.1 ± 0.8 kcal/mol
  C=C[C@@H]1COC2=C(F)[C@H]1C(=O)N2   ΔE 50.1 ± 0.8 kcal/mol
  C=C[C@@H]1COC2=C(F)[C@@H]1C(=O)N2   ΔE 48.3 ± 0.8 kcal/mol

* * *

C=CC=C.CCN=C=N
  C=CC(C)C(=N)/N=C/C   ΔE -22.6 ± 0.6 kcal/mol
  C=CCCN=C=NCC   ΔE -14.8 ± 0.6 kcal/mol

* * *

N.O=C(O)CC1=CC(=O)NC1=O
  [NH3+]C1C(=O)NC([O-])=C1CC(=O)O   ΔE 16.9 ± 0.8 kcal/mol
  NC1(CC(=O)O)CC(=O)NC1=O   ΔE -16.7 ± 0.8 kcal/mol
  NC(=O)/C=C(/CC(=O)O)C(N)=O   ΔE -7.4 ± 0.8 kcal/mol
  NC1(CC(=O)O)C=C(O)NC1=O   ΔE 7.9 ± 0.8 kcal/mol